Easiest computed reactions found for C#CCF, by partner (gas phase, no zero-point energy; reactants and products apart; closed-shell steps only; machine-learned potential)

| partner | products | barrier (kcal/mol) | reaction energy (kcal/mol) |
|---|---|---|---|
| nitrone | CN1CC=C(CF)O1 | 10 ± 1 | -49 ± 1 |
| formonitrile oxide | FCc1ccno1 | 11 ± 1 | -81 ± 1 |
| methylenetrimethylphosphorane | CP1(C)(C)C=C(CF)C1 | 17 ± 1 | -30 ± 1 |
| hydrazine | C=C=CNN.F | 22 ± 1 | -15 ± 1 |
| 2-methoxybutadiene | COC1=CCC(CF)=CC1 | 24 ± 1 | -63 ± 1 |
| vinyl alcohol | O=CC/C=C/CF | 25 ± 1 | -47 ± 1 |
| methylamine | [CH-]=C(CF)[NH2+]C | 28 ± 1 | 23 ± 1 |
| imidazole | FCC1=C[C@H]2N=C[C@@H]1N2 | 29 ± 1 | -9 ± 1 |
| boron trifluoride | FC/C(F)=C/B(F)F | 33 ± 1 | -2 ± 1 |
| aniline | NC1=C[C@H]2C=C[C@@H]1C=C2CF | 36 ± 1 | -9 ± 1 |
| pyrrole | FC=C=CC1C=CNC1 | 44 ± 1 | 1 ± 1 |
| hydroxylamine | NO/C=C/CF | 44 ± 1 | -34 ± 1 |
| hydrogen fluoride | C=C(F)CF | 49 ± 1 | -29 ± 1 |
| phosphine | C=C(P)CF | 49 ± 1 | -40 ± 1 |
| N,N-dimethylvinylamine | C=C/C=C(/CF)N(C)C | 60 ± 2 | -40 ± 1 |